Addition, calculated (gas phase, no zero-point energy; relative to separate molecules; closed-shell steps only; ±0.8 kcal/mol)

(reaction energy; kcal/mol)
CC(Br)=C=N.S=C1NOCO1>>CC(Br)(C=N)SC1=NOCO1  -25.1
BrC1N=NCN1.N#CCSCl>>N=C(CSCl)N1CN=NC1Br  -15.1
CC1=C(Br)[SiH2]1.COB1C=C1C>>C=C1B(OC)[C@H]1[C@]1(C)[SiH2][C@H]1Br  -4.3
C#CCCC#N.C/C(P)=C/N>>C#CCCC(=N)N/C=C(/C)P  -12.7
C=C(O)C=C=N.ClN1CC=CO1>>N=C=C=C(O)CC1CCN(Cl)O1  -16.6
C#CCCC#N.C/C(P)=C/N>>C=C(CCC#N)C(C)(P)C=N  -33.7
C=CSSC=C.CCC1=C(S)C1>>C=CSSCCC1(S)C/C1=C\C  -38.1
CCc1ncco1.OC/N=C/[SiH3]>>CCC1=N[C@H]([C@@H]([SiH3])/N=C\O)CO1  -28.4
CC#CC#CN.OC/C=C\CO>>CC#CC#CNC(CO)CCO  -21.6
CC1N=CCS1.N#CC1C[SiH2]1>>CC1=N[C@H](/N=C/[C@@H]2C[SiH2]2)CS1  -11.0
CCc1ncco1.OC/N=C/[SiH3]>>CC[C@H]1N=C[C@H](OC/N=C/[SiH3])O1  +2.4
C=C=C(N)OC.NP1C=NC1=O>>C=C(C(=N)OC)C1NC(=O)P1N  -64.7
CN=C(F)F.[SiH3]C1=NC1>>C=NC(F)(F)N1CC1[SiH3]  -27.5
N#CCN.O=C(F)ON1NN1S>>N=C(CN)SN1NN1OC(=O)F  -8.7
C/C=C\B=O.CC(N)(P)CS>>C/C=C\BOPC(C)(N)CS  -9.6
C=C(O)P(C)Cl.NCPO>>CP(Cl)C(C)(O)P(O)CN  -26.0